Computed barriers for different R in [R]C1=CC1 with bromide (electronic energies, gas phase; relative to the pair in contact; lowest routes found)

R = acetyl: CC(=O)C1=CC1.[Br-] → [CH2-]/C(=C/Br)C(C)=O

barrier, kcal/mol
FC1=CC1.[Br-] → [CH2-]/C(F)=C/Br: 25.9 ± 0.3
C1=C(C2CO2)C1.[Br-] → [CH2-]/C(=C/Br)C1CO1: 32.1 ± 0.5
N#CCC1=CC1.[Br-] → [CH2-]/C(=C/Br)CC#N: 32.4 ± 0.5
CC(=O)C1=CC1.[Br-] → [CH2-]/C(=C/Br)C(C)=O: 32.6 ± 0.5
COCC1=CC1.[Br-] → [CH2-]/C(=C/Br)COC: 33.1 ± 0.5
NCC1=CC1.[Br-] → [CH2-]/C(=C/Br)CN: 33.3 ± 0.4
O=C(O)CC1=CC1.[Br-] → [CH2-]/C(=C/Br)CC(=O)O: 33.4 ± 0.6
C1=C(C2CCC2)C1.[Br-] → [CH2-]/C(=C/Br)C1CCC1: 33.8 ± 0.6
Clc1ccc(C2=CC2)cc1.[Br-] → C=C([CH-]Br)c1ccc(Cl)cc1: 33.9 ± 0.8
C=C(C)C1=CC1.[Br-] → C=C(C)/C([CH2-])=C\Br: 33.9 ± 0.5
C1=C(c2cccs2)C1.[Br-] → [CH2-]/C(=C/Br)c1cccs1: 33.9 ± 0.6
CSC1=CC1.[Br-] → [CH2-]/C(=C/Br)SC: 34.1 ± 0.4
O=C(O)C1=CC1.[Br-] → [CH2-]/C(=C/Br)C(=O)O: 34.4 ± 0.6
COC(=O)C1=CC1.[Br-] → [CH2-]/C(=C/Br)C(=O)OC: 34.7 ± 0.6
OCC1=CC1.[Br-] → [CH2-]/C(=C/Br)CO: 34.9 ± 0.4
COc1ccc(C2=CC2)cc1.[Br-] → C=C([CH-]Br)c1ccc(OC)cc1: 35.0 ± 0.8
C1=C(Cc2ccccc2)C1.[Br-] → [CH2-]/C(=C/Br)Cc1ccccc1: 36.6 ± 0.8
C[Si](C)(C)C1=CC1.[Br-] → [CH2-]/C(=C/Br)[Si](C)(C)C: 38.5 ± 0.6
CC(=O)CC1=CC1.[Br-] → [CH2-]/C(=C/Br)CC(C)=O: 39.1 ± 0.6
OC1=CC1.[Br-] → [CH2-]/C(O)=C/Br: 43.3 ± 0.4